Lowest calculated barriers found (gas phase, no zero-point energy; products apart; from a machine-learned potential)

reaction, barrier, reaction energy (kcal/mol)
CC1=CNBC1F -> CC1=C(F)[BH2-][NH+]=C1 | 20.7 ± 0.5 | 10.5 ± 0.5
CC1=CNBC1F -> F[C@@H]1BN[C@H]2C[C@@H]12 | 76.9 ± 2.1 | 8.6 ± 0.5
CC1=CNBC1F -> B=NC/C(C)=C/F | 80.1 ± 0.5 | 21.0 ± 0.5
C[C@@](N)(F)C1=CO[C@H]1CS -> CC(N)(F)/C(C=O)=C\CS | 30.4 ± 0.7 | -20.7 ± 0.7
C[C@@](N)(F)C1=CO[C@H]1CS -> CC(=N)C1=COC1CS.F | 38.7 ± 0.7 | 10.1 ± 0.7
C[C@@](N)(F)C1=CO[C@H]1CS -> C=C(N)C1=COC1CS.F | 42.3 ± 0.7 | 15.1 ± 0.7
C[C@@](N)(F)C1=CO[C@H]1CS -> C[C@]1(F)[NH2+][C@H](CS)/C1=C\[O-] | 45.8 ± 0.7 | 17.4 ± 0.7
C[C@@](N)(F)C1=CO[C@H]1CS -> C[C@@](N)(F)[C@H]1[C@@H]2CS[C@H]1O2 | 48.0 ± 0.7 | -12.4 ± 0.7
C[C@@](N)(F)C1=CO[C@H]1CS -> C=S.CC(N)(F)C1=COC1 | 55.3 ± 0.7 | 31.4 ± 0.7